Easiest reactions found, calculated (electronic energies, gas phase; reactants and products apart; closed-shell steps only; from a machine-learned potential)

CN1SCC=C=C1N

| product | reaction energy (eV) | barrier (eV) | kind |
|---|---|---|---|
| CN1SCC=CC1=N | -1.73 ± 0.03 | 1.12 ± 0.02 | [1,3] hydrogen shift |
| C#C/C(N)=N/C.C=S | +0.50 ± 0.02 | 1.26 ± 0.03 | retro-[4+2] cycloaddition |
| C[NH+]1SCC=C=C1[NH-] | +1.17 ± 0.02 | 1.98 ± 0.02 | [1,3] hydrogen shift |

C#N.OCc1cccs1

| product | reaction energy (eV) | barrier (eV) | kind |
|---|---|---|---|
| OC[C@]12C=C[C@H](C=N1)S2 | +0.77 ± 0.03 | 1.79 ± 0.03 | [4+2] cycloaddition |
| N=CC1C=CS/C1=C\O | +0.27 ± 0.03 | 1.86 ± 0.03 | addition |
| C=NC1C=CS/C1=C\O | +0.59 ± 0.03 | 2.07 ± 0.03 | addition |
| N#CC1(CO)C=CCS1 | -0.24 ± 0.03 | 2.22 ± 0.03 | addition |
| N#C[C@H]1C=C[C@H](CO)S1 | -0.26 ± 0.03 | 2.26 ± 0.03 | addition |
| N=COCc1cccs1 | -0.58 ± 0.03 | 2.32 ± 0.03 | addition |

N#CCC(=S)OCC=O

| product | reaction energy (eV) | barrier (eV) | kind |
|---|---|---|---|
| N#C/C=C1\OCC(O)S1 | -0.21 ± 0.03 | 1.87 ± 0.03 |  |
| N#CCC(=O)SCC=O | -0.56 ± 0.03 | 2.11 ± 0.03 | [1,3] shift of a group |
| OC1COC(=S)C=C=N1 | +1.43 ± 0.03 | 2.37 ± 0.03 |  |
| N#CCC(=S)O/C=C/O | +0.43 ± 0.03 | 3.01 ± 0.03 | [1,3] hydrogen shift |
| N=C1CC(=S)OC=CO1 | +0.43 ± 0.03 | 3.17 ± 0.03 |  |
| N#C/C=C1\OCCOS1 | +0.82 ± 0.03 | 3.38 ± 0.03 |  |

CCC(OC)N(C)CC

| product | reaction energy (eV) | barrier (eV) | kind |
|---|---|---|---|
| CC[C]N(C)CC.CO | +2.16 ± 0.03 | 2.42 ± 0.03 | loss of methanol |
| C=C.CCC(NC)OC | +0.91 ± 0.03 | 3.05 ± 0.03 | loss of ethylene |
| C.C/C=N\C.CCC=O | +0.72 ± 0.03 | 3.68 ± 0.03 |  |
| C.CCC(=O)N(C)CC | -0.88 ± 0.03 | 4.25 ± 0.03 | loss of methane |
| C=NCC.CC[CH-][OH+]C | +4.54 ± 0.03 | 4.82 ± 0.03 |  |

NC(=O)CO.c1ccoc1

| product | reaction energy (eV) | barrier (eV) | kind |
|---|---|---|---|
| N[C@]1(CO)O[C@@H]2C=C[C@H]1O2 | +0.76 ± 0.03 | 1.78 ± 0.03 | [4+2] cycloaddition |
| N=C(CO)OC1CC=CO1 | +0.45 ± 0.03 | 2.07 ± 0.03 | addition |
| N=C(CO)OC1C=COC1 | +0.62 ± 0.03 | 2.11 ± 0.03 | addition |
| NC(=O)COC1C=CCO1 | -0.08 ± 0.03 | 2.59 ± 0.03 | addition |
| O=C(CO)NC1CC=CO1 | -0.17 ± 0.03 | 2.67 ± 0.03 | addition |

C=C(CN)C[SiH2]C

| product | reaction energy (eV) | barrier (eV) | kind |
|---|---|---|---|
| C=C(C)CN[SiH2]C | -0.56 ± 0.02 | 2.54 ± 0.02 |  |
| C[SiH2]C[C@H]1C[C@H]1N | +0.34 ± 0.02 | 3.23 ± 0.02 |  |
| C[SiH2]CC1(C)CN1 | +0.41 ± 0.02 | 3.23 ± 0.02 |  |
| C=CC[SiH2]C.C=N | +1.05 ± 0.02 | 4.64 ± 0.02 |  |
| C#CCN.C[SiH2]C | +1.56 ± 0.02 | 5.02 ± 0.02 |  |

C=CC=C.OCF

| product | reaction energy (eV) | barrier (eV) | kind |
|---|---|---|---|
| C=CC(C)OCF | -0.78 ± 0.02 | 1.98 ± 0.02 | addition |
| C=C[C@H](C)[C@H](O)F | -1.29 ± 0.02 | 2.19 ± 0.09 | addition |
| C=CCCOCF | -0.65 ± 0.02 | 2.26 ± 0.02 | addition |
| C=CC(CO)CF | -0.75 ± 0.02 | 3.53 ± 0.02 |  |

C=C(N)/C(F)=C/Cl

| product | reaction energy (eV) | barrier (eV) | kind |
|---|---|---|---|
| NC1=C(F)C(Cl)C1 | +0.19 ± 0.02 | 1.60 ± 0.02 | ring closure (ring of 4) |
| N=C1CC1(F)CCl | +0.99 ± 0.02 | 3.02 ± 0.09 |  |